Calculated reactions (gas phase, electronic energies; machine-learned potential)

From C=C(N)/N=N/C(C)(C)Cl

| product | barrier (kcal/mol) |
|---|---|
| CC(C)=N/N=C(/N)CCl | 47.3 ± 2.1 |
| CC(C)=N/N=C(\N)CCl | 52.9 ± 0.6 |
| CC(=N)/N=N/C(C)(C)Cl | 69.3 ± 0.6 |
| C/C(N)=N/N1CC1(C)Cl | 84.2 ± 0.6 |